Isomers by computed energy, kcal/mol (gas phase, electronic energies; best shapes found; machine-learned potential, ±0.6 kcal/mol)

C[C@@H]1C[C@H]1CNC=O < NC[C@@H]1C[C@H]1CC=O < O[C@H]1C[C@@H]2C[C@H]2CN1
0, 16, 36